Computed reactions, easiest found (gas phase, no zero-point energy; relative to separate molecules; closed-shell steps only)

# CC1=CPOO1.CC1C=NO1

| product | barrier (kcal/mol) | reaction energy (kcal/mol) | kind |
|---|---|---|---|
| C[C@H]1CN([C@]2(C)C=POO2)O1 | 19.5 ± 0.8 | -17.7 ± 0.8 | addition |
| CC1=CN(C2(C)CPOO2)O1 | 32.4 ± 0.8 | -14.8 ± 0.8 | addition |


# Cc1ccc(-c2ccc(O)o2)cc1

| product | barrier (kcal/mol) | reaction energy (kcal/mol) | kind |
|---|---|---|---|
| Cc1ccc(/C(O)=C/C=C=O)cc1 | 63.2 ± 0.6 | 16.6 ± 0.5 |  |
| Cc1ccc(C2=CCC(=O)O2)cc1 | 65.4 ± 0.5 | -10.9 ± 0.5 | [1,3] hydrogen shift |


# C=CCc1ccc(C=C)o1

| product | barrier (kcal/mol) | reaction energy (kcal/mol) | kind |
|---|---|---|---|
| C=C/C=C1/CC=C(C=C)O1 | 93.1 ± 0.4 | 10.8 ± 0.4 | [1,3] hydrogen shift |
| C=CCC1C=CC2(C=C2)O1 | 103.5 ± 0.4 | 52.3 ± 0.4 |  |


# CC/C(=C/C=S)NO

| product | barrier (kcal/mol) | reaction energy (kcal/mol) | kind |
|---|---|---|---|
| CCC(/C=C\S)=N\O | 4.1 ± 0.6 | -3.7 ± 0.6 | [1,5] hydrogen shift |
| CCC1(/C=C\S)NO1 | 36.5 ± 0.6 | 16.2 ± 0.6 |  |
| CCC(=N)/C=C\SO | 46.2 ± 0.7 | -24.1 ± 0.6 | [1,5] shift of a group |
| CC/C(=N\O)C1CS1 | 54.5 ± 2.1 | -3.9 ± 0.6 |  |
| C/C=C(\C=C\S)NO | 73.9 ± 0.6 | 11.3 ± 0.6 | [1,5] hydrogen shift |